Lowest calculated barriers found (gas phase, electronic energies; products apart; closed-shell steps only)

Start: C=NC1CSC1=C
  C#N.CC1=CCS1   barrier 45.3 ± 0.5 kcal/mol, reaction energy 1.5 ± 0.5 kcal/mol  (loss of hydrogen cyanide)
  C=C1C=NCCS1   barrier 57.3 ± 2.1 kcal/mol, reaction energy -21.5 ± 0.5 kcal/mol  ([1,3] shift of a group)
  C#CSC/C=N/C   barrier 57.7 ± 0.5 kcal/mol, reaction energy 16.5 ± 0.5 kcal/mol
  C=C1CN=CCS1   barrier 73.3 ± 2.1 kcal/mol, reaction energy -17.5 ± 0.5 kcal/mol  ([1,3] shift of a group)
  C=NC(=C)C(C)=S   barrier 78.5 ± 0.5 kcal/mol, reaction energy -4.7 ± 0.5 kcal/mol

---

Start: CNC[C@H](Cl)[C@H](C)C(N)=O
  CNC[C@H](Cl)[C@H](C)C(=N)O   barrier 48.7 ± 0.7 kcal/mol, reaction energy 12.5 ± 0.7 kcal/mol  ([1,3] hydrogen shift)
  CN/C=C/C(C)C(N)=O.Cl   barrier 57.5 ± 0.7 kcal/mol, reaction energy 14.2 ± 0.7 kcal/mol  (loss of hydrogen chloride)
  CNCC(Cl)/C(C)=C(/N)O   barrier 73.1 ± 0.7 kcal/mol, reaction energy 23.9 ± 0.7 kcal/mol  ([1,3] hydrogen shift)
  C/C=C(/N)O.CN/C=C/Cl   barrier 76.2 ± 0.7 kcal/mol, reaction energy 48.1 ± 0.7 kcal/mol
  CNCC(Cl)C(C)=C=O.N   barrier 82.8 ± 0.7 kcal/mol, reaction energy 38.2 ± 0.7 kcal/mol  (loss of ammonia)
  CCC(Cl)CNC.N=C=O   barrier 91.8 ± 0.7 kcal/mol, reaction energy 15.6 ± 0.7 kcal/mol  (loss of isocyanic acid)
  C[C@H]1[C@@H](Cl)CN1C.NC=O   barrier 97.5 ± 2.1 kcal/mol, reaction energy 33.9 ± 0.7 kcal/mol

---

Start: C=C(C)C[NH2+]C(C)=O
  C=C(C)[C@H]1[NH2+][C@@]1(C)O   barrier 76.3 ± 2.1 kcal/mol, reaction energy 10.3 ± 0.6 kcal/mol
  C=C(C)C[NH2+]C(=C)O   barrier 78.4 ± 0.6 kcal/mol, reaction energy 10.3 ± 0.6 kcal/mol  ([1,3] hydrogen shift)

---

Start: C#C/C=C\C(C)S
  C=C=C[C@H]1S[C@@H]1C   barrier 40.1 ± 0.6 kcal/mol, reaction energy -2.2 ± 0.5 kcal/mol
  C/C=C/C=C=CS   barrier 48.0 ± 0.5 kcal/mol, reaction energy -1.6 ± 0.5 kcal/mol  ([1,5] shift of a group)
  C=C=C/C=C(\C)S   barrier 50.8 ± 0.5 kcal/mol, reaction energy -2.6 ± 0.5 kcal/mol  ([1,5] hydrogen shift)
  C#CC[C@H]1S[C@@H]1C   barrier 57.9 ± 0.5 kcal/mol, reaction energy -1.8 ± 0.5 kcal/mol
  CC1CC=C=CS1   barrier 60.6 ± 0.5 kcal/mol, reaction energy 5.5 ± 0.5 kcal/mol
  C=C1C=CC(C)S1   barrier 61.4 ± 0.5 kcal/mol, reaction energy -35.6 ± 0.5 kcal/mol

---

Start: C[C@H](Br)S[C@H](C)NO
  C/C=[NH+]\[O-].CC(S)Br   barrier 33.0 ± 0.6 kcal/mol, reaction energy 21.5 ± 0.6 kcal/mol
  Br.C=CSC(C)NO   barrier 40.1 ± 0.6 kcal/mol, reaction energy 22.7 ± 0.6 kcal/mol  (loss of hydrogen bromide)
  C/C=N\O.CC(S)Br   barrier 48.7 ± 0.6 kcal/mol, reaction energy 11.7 ± 0.6 kcal/mol
  C[C@H](O)NS[C@H](C)Br   barrier 60.2 ± 0.6 kcal/mol, reaction energy -28.3 ± 0.6 kcal/mol
  CC(=N)SC(C)Br.O   barrier 64.0 ± 0.6 kcal/mol, reaction energy -29.3 ± 0.6 kcal/mol  (loss of water)
  CC(Br)SO.CC=N   barrier 72.4 ± 2.1 kcal/mol, reaction energy -5.1 ± 0.6 kcal/mol
  C=CBr.CC(S)NO   barrier 80.7 ± 2.1 kcal/mol, reaction energy 26.4 ± 0.6 kcal/mol
  C[C@H](Br)S[C@H](C)[NH2+][O-]   barrier 102.9 ± 0.6 kcal/mol, reaction energy 19.8 ± 0.6 kcal/mol  ([1,2] hydrogen shift)

---

Start: CSC1C=C=C(O)C(C)=C1
  CSC1C=CC(=O)C(C)=C1   barrier 15.2 ± 0.7 kcal/mol, reaction energy -55.1 ± 0.7 kcal/mol  ([1,3] hydrogen shift)
  C#C/C(O)=C(C)\C=C/SC   barrier 36.9 ± 0.7 kcal/mol, reaction energy -4.1 ± 0.7 kcal/mol  (ring opening)
  CSC1C#CC(O)=C(C)C1   barrier 56.6 ± 0.7 kcal/mol, reaction energy 19.8 ± 0.7 kcal/mol  ([1,5] hydrogen shift)